Lowest calculated barriers found (electronic energies, gas phase; relative to separate molecules; closed-shell steps only; from a machine-learned potential)

{"reactant": "CC1=C(CS)CNC1", "reactions_kcal_mol": [{"product": "C[C@@H]1CNC[C@]12CS2", "barrier": 53.1, "reaction_energy": 0.3, "error": 0.6}, {"product": "C=C1CNCC1CS", "barrier": 57.5, "reaction_energy": 4.5, "error": 2.1}]}

---

{"reactant": "OC1=CC[BH-]1[O+]1CCC1O", "reactions_kcal_mol": [{"product": "O=CCCOBC1(O)CC1", "barrier": 21.5, "reaction_energy": -44.0, "error": 0.7}, {"product": "O=CCCO[BH-]1CC=C1[OH2+]", "barrier": 24.2, "reaction_energy": 15.8, "error": 0.7}]}

---

{"reactant": "C=C=C(N)C1=CNOC1", "reactions_kcal_mol": [{"product": "C=C=C(N)C(=C)/C=[NH+]\\[O-]", "barrier": 33.1, "reaction_energy": 2.1, "error": 0.6, "type": "ring opening"}, {"product": "C=C1C(N)=C2CONC12", "barrier": 33.4, "reaction_energy": 3.9, "error": 0.7, "type": "ring closure (ring of 4)"}, {"product": "C=C=C(N)C(C=N)C=O", "barrier": 38.4, "reaction_energy": -35.2, "error": 2.1}, {"product": "CC1=C(N)C12C=NOC2", "barrier": 52.1, "reaction_energy": -0.7, "error": 0.6}]}

---

{"reactant": "CC(C)=CC1CN1", "reactions_kcal_mol": [{"product": "CC(C)=CCC=N", "barrier": 52.0, "reaction_energy": -15.8, "error": 2.1}, {"product": "C=[NH+][CH-]C=C(C)C", "barrier": 54.1, "reaction_energy": 15.2, "error": 0.5, "type": "ring opening"}, {"product": "C/N=C/C=C(C)C", "barrier": 68.6, "reaction_energy": -14.9, "error": 0.5}, {"product": "C=C(C)/C=C/NC", "barrier": 69.0, "reaction_energy": -11.7, "error": 0.5}, {"product": "CC(C)=C=CCN", "barrier": 71.6, "reaction_energy": 0.9, "error": 0.5}]}

---

{"reactant": "FC=C=CBr.O=CC=C1CC1", "reactions_kcal_mol": [{"product": "F/C=C1/C(Br)OC=CC12CC2", "barrier": 17.9, "reaction_energy": -57.8, "error": 0.8, "type": "[4+2] cycloaddition"}, {"product": "F/C=C1\\OC=CC2(CC2)C1Br", "barrier": 25.1, "reaction_energy": -56.7, "error": 0.8, "type": "[4+2] cycloaddition"}, {"product": "FC1/C(=C\\Br)OC=CC12CC2", "barrier": 26.4, "reaction_energy": -52.8, "error": 0.8, "type": "[4+2] cycloaddition"}]}

---

{"reactant": "CCC(C)(C)/C(C)=N\\C", "reactions_kcal_mol": [{"product": "C=C(NC)C(C)(C)CC", "barrier": 63.1, "reaction_energy": -1.7, "error": 0.6, "type": "[1,3] hydrogen shift"}]}